Isomers by computed energy, kcal/mol (gas phase, electronic energies; best shapes found; machine-learned potential, ±0.5 kcal/mol)

isomer,energy
C=C(S)CC(=O)F,0.0
CCC(=S)C(=O)F,1.1
O=C(F)C1(S)CC1,5.9
OC1(F)CCC1=S,19.2

---

isomer,energy
CN(C)C(CO)C[N+](=O)[O-],0.0
CN(C)C(CO)CON=O,1.5
CN(C)C(/C=[N+](/[O-])O)CO,11.4